Computed reactions and their energies (electronic energies, gas phase; products apart; closed-shell steps only; machine-learned potential)

Start: N=C(CCl)Cc1ccc(N)cc1
1. [NH-]/C(=C\C1C=CC(=[NH2+])C=C1)CCl; ΔE = 303 ± 9 kJ/mol  ([1,2] hydrogen shift)
2. N=C1C=CC(CC(=N)CCl)=CC1; ΔE = 117 ± 4 kJ/mol  ([1,3] hydrogen shift)
3. Cc1ccc(N)cc1.N#CCCl; ΔE = 56 ± 4 kJ/mol
4. CCl.N#CCc1ccc(N)cc1; ΔE = 32 ± 4 kJ/mol  (loss of chloromethane)

Start: N=C(CC(=O)O)Cc1ccco1
1. C=C(N)Cc1ccco1.O=C=O; ΔE = -9 ± 4 kJ/mol  (loss of carbon dioxide)
2. C=C1CC=CO1.N#CCC(=O)O; ΔE = 119 ± 4 kJ/mol
3. N=C1C[C@]2(C=CCO2)[C@@H]1C(=O)O; ΔE = 107 ± 4 kJ/mol
4. Cc1ccco1.N#CCC(=O)O; ΔE = 43 ± 4 kJ/mol

Start: N=CCS
1. NC1CS1; ΔE = 1 ± 1 kJ/mol
2. N=C1CS1.[H][H]; ΔE = 156 ± 1 kJ/mol  (loss of hydrogen)
3. C1=NC1.S; ΔE = 190 ± 1 kJ/mol  (loss of hydrogen sulfide)